Calculated reactions, lowest barriers found (electronic energies, gas phase; reactants and products apart; from a machine-learned potential, ±4 kJ/mol)

Reactant: O=C(CP)CCl.O=C1CPC1F
Product: O[C@](CP)(CCl)OC1=CP[C@@H]1F
Barrier: 152 kJ/mol
Reaction energy: +9 kJ/mol

Reactant: O=C(CP)CCl.O=C1CPC1F
Product: O=C(CCl)CP[C@]1(O)CP[C@H]1F
Barrier: 196 kJ/mol
Reaction energy: -53 kJ/mol

Reactant: O=C(CP)CCl.O=C1CPC1F
Product: O=C1CP(O[C@H](CP)CCl)[C@@H]1F
Barrier: 217 kJ/mol
Reaction energy: -93 kJ/mol

Reactant: O=C(CP)CCl.O=C1CPC1F
Product: OC(CP)(CCl)OC12C[PH]1=C2F
Barrier: 221 kJ/mol
Reaction energy: +216 kJ/mol

Reactant: O=C(CP)CCl.O=C1CPC1F
Product: O=C(CCl)CPO[C@H]1CP[C@H]1F
Barrier: 237 kJ/mol
Reaction energy: -89 kJ/mol

Reactant: O=C(CP)CCl.O=C1CPC1F
Product: CPC(F)C(=O)PCC(=O)CCl
Barrier: 290 kJ/mol
Reaction energy: -99 kJ/mol

* * *

Reactant: CC/C=N\CC(C)CN
Product: CC[C@@H]1NC[C@@H](C)CN1
Barrier: 215 kJ/mol
Reaction energy: -63 kJ/mol

Reactant: CC/C=N\CC(C)CN
Product: C=C(C)C/N=C\CC.N
Barrier: 305 kJ/mol
Reaction energy: +58 kJ/mol

Reactant: CC/C=N\CC(C)CN
Product: C=N/C=C/C.CCCN
Barrier: 331 kJ/mol
Reaction energy: +89 kJ/mol

Reactant: CC/C=N\CC(C)CN
Product: C.C=C/N=C/C(C)CN
Barrier: 336 kJ/mol
Reaction energy: +61 kJ/mol

Reactant: CC/C=N\CC(C)CN
Product: CC[C@H]1C[C@@H](CN)CN1
Barrier: 394 kJ/mol
Reaction energy: -50 kJ/mol